Calculated reaction energies (gas phase, no zero-point energy; relative to separate molecules; machine-learned potential, ±0.8 kcal/mol)

reaction, reaction energy (kcal/mol)
C=[N+](C)[O-].COP(=O)(O)O>>COP1(O)(O)OCN(C)O1,-2
O=P(O)(O)OCBr.O=[O+][O-]>>O=P(O)(OCBr)OOOO,13
O=P(O)(O)OCBr.O=[O+][O-]>>OP1(O)(OCBr)OOOO1,23
O=P(O)(O)OCc1ccccc1.O=[O+][O-]>>O=P(O)(O)OCC1=CC=C[C@H]2OOO[C@@H]12,-25
O=P(O)(O)OCc1ccccc1.O=[O+][O-]>>O=P(O)(O)OC[C@]12C=CC=C[C@H]1OOO2,-25
O=P(O)(O)OCc1ccccc1.O=[O+][O-]>>O=P(O)(O)OCC1=C[C@H]2OOO[C@H]2C=C1,-23
O=P(O)(O)OCc1ccccc1.O=[O+][O-]>>OP1(O)(OCc2ccccc2)OOOO1,24
COP(=O)(O)O.O=[O+][O-]>>COP(=O)(O)OOOO,13
COP(=O)(O)O.O=[O+][O-]>>COP1(O)(O)OOOO1,22